Computed reactions, easiest found (electronic energies, gas phase; relative to separate molecules; products apart, ions in contact; closed-shell steps only; machine-learned potential)

reaction, barrier, reaction energy (eV)
[BH3-][NH+]1CC1C(C)C>>BNCCC(C)C,2.39 ± 0.02,-1.83 ± 0.02
[BH3-][NH+]1CC1C(C)C>>BNC(C)C(C)C,2.45 ± 0.02,-1.92 ± 0.02
[BH3-][NH+]1CC1C(C)C>>[BH3-]/[NH+]=C/CC(C)C,2.60 ± 0.09,-0.63 ± 0.02
[BH3-][NH+]1CC1C(C)C>>[BH3-]/[NH+]=C(/C)C(C)C,2.87 ± 0.09,-0.72 ± 0.02
[BH3-][NH+]1CC1C(C)C>>[BH3-][NH+](C=C)C(C)C,3.22 ± 0.09,-0.12 ± 0.02
C[C@H](N)[C@@](C)(O)C=S>>C[C@@H]1NSC[C@]1(C)O,2.74 ± 0.02,-0.21 ± 0.03
C[C@H](N)[C@@](C)(O)C=S>>C=C(C=S)C(C)N.O,3.06 ± 0.02,0.60 ± 0.02
CC(C)(S)C(=C=O)CO>>CC1(C)SC(=O)C1CO,1.97 ± 0.03,-0.84 ± 0.03
CC(C)(S)C(=C=O)CO>>C=O.CC(C)(S)C#CO,2.38 ± 0.03,2.24 ± 0.03
CC(C)(S)C(=C=O)CO>>C=O.CC(C)(S)C=C=O,2.70 ± 0.03,0.88 ± 0.03
CC(C)(S)C(=C=O)CO>>CC(C)(S)C1COC1=O,2.85 ± 0.03,-0.75 ± 0.03
CC(C)(S)C(=C=O)CO>>CC1(C)SC(O)=C1CO,2.94 ± 0.03,0.11 ± 0.03
C=C=C=CN=C.NOCCl>>C=[N+]=CC#CC.[NH-]OCCl,1.64 ± 0.09,1.01 ± 0.09
N[C@H]1CCO[C@@](Cl)(CS)[C@@H]1F>>Cl.N[C@H]1CCO/C(=C/S)[C@@H]1F,1.95 ± 0.03,1.07 ± 0.03
N[C@H]1CCO[C@@](Cl)(CS)[C@@H]1F>>N[C@H]1CCO[C@](S)(CCl)[C@@H]1F,2.18 ± 0.04,0.41 ± 0.03
N[C@H]1CCO[C@@](Cl)(CS)[C@@H]1F>>Cl.NC1CCOC(CS)=C1F,3.05 ± 0.03,0.96 ± 0.03
N[C@H]1CCO[C@@](Cl)(CS)[C@@H]1F>>F.NC1=CC(Cl)(CS)OCC1,3.18 ± 0.03,0.29 ± 0.03
N[C@H]1CCO[C@@](Cl)(CS)[C@@H]1F>>F[C@@H]1C=CCO[C@@]1(Cl)CS.N,3.21 ± 0.03,0.83 ± 0.03
N[C@H]1CCO[C@@](Cl)(CS)[C@@H]1F>>N[C@@H](CCO)[C@@H](F)/C(Cl)=C\S,3.45 ± 0.03,0.91 ± 0.03
N[C@H]1CCO[C@@](Cl)(CS)[C@@H]1F>>C=C[C@H](N)[C@@H](F)[C@](O)(Cl)CS,3.60 ± 0.03,0.62 ± 0.03
N[C@H]1CCO[C@@](Cl)(CS)[C@@H]1F>>NC1CC[OH+]C(CS)=C1F.[Cl-],3.91 ± 0.03,2.90 ± 0.03
Br/C=C1/OCS1>>C=O.S=C=CBr,1.72 ± 0.09,0.81 ± 0.02
Br/C=C1/OCS1>>C=[S+]/C([O-])=C\Br,1.84 ± 0.02,0.80 ± 0.02
Br/C=C1/OCS1>>S=CO/C=C/Br,4.46 ± 0.03,-0.29 ± 0.02
FC12N=CNON1O2>>N=CN(N=O)C(=O)F,0.25 ± 0.03,-2.97 ± 0.02
FC12N=CNON1O2>>O=[N+]=C(F)/N=C\N[O-],0.83 ± 0.03,-0.16 ± 0.02
C[C@]1(N)CCC[C@]1(N)[SiH3]>>C[C@]1(N)CCC[C@H]1[SiH2]N,2.81 ± 0.03,-1.39 ± 0.03
C[C@]1(N)CCC[C@]1(N)[SiH3]>>C.N=C1CCCC1(N)[SiH3],3.62 ± 0.09,0.44 ± 0.03
C[C@]1(N)CCC[C@]1(N)[SiH3]>>CCCC(C)(N)C(=N)[SiH3],4.15 ± 0.03,0.35 ± 0.03